Lowest calculated barriers found (gas phase, electronic energies; reactants and products apart; from a machine-learned potential)

{
 "reactant": "C[C@@H](O)[C@H](CC(N)=O)SP",
 "reactions_kcal_mol": [
  {
   "product": "C[C@H]1O[C@@](N)(O)C[C@@H]1SP",
   "reaction_energy": 8,
   "barrier": 42,
   "error": 1
  },
  {
   "product": "C[C@H]1OC(=O)C[C@@H]1SP.N",
   "reaction_energy": 6,
   "barrier": 45,
   "error": 1,
   "type": "loss of ammonia"
  },
  {
   "product": "C[C@@H](O)[C@H](CC(=N)O)SP",
   "reaction_energy": 13,
   "barrier": 47,
   "error": 1,
   "type": "[1,3] hydrogen shift"
  },
  {
   "product": "C/C=C(/CC(N)=O)SP.O",
   "reaction_energy": 13,
   "barrier": 62,
   "error": 1,
   "type": "loss of water"
  },
  {
   "product": "C[C@@H](O)[C@H](C=C=O)SP.N",
   "reaction_energy": 38,
   "barrier": 80,
   "error": 1,
   "type": "loss of ammonia"
  },
  {
   "product": "CC=O.NC(=O)CCSP",
   "reaction_energy": 16,
   "barrier": 92,
   "error": 1,
   "type": "loss of acetaldehyde"
  }
 ]
}

* * *

{
 "reactant": "C=NC(C)(F)C#CC1CC1",
 "reactions_kcal_mol": [
  {
   "product": "C#N.CC(F)=C=CC1CC1",
   "reaction_energy": 7,
   "barrier": 45,
   "error": 1,
   "type": "loss of hydrogen cyanide"
  },
  {
   "product": "CN1C(=C=C2CC2)C1(C)F",
   "reaction_energy": 33,
   "barrier": 67,
   "error": 1
  },
  {
   "product": "C=NC(C)(F)C#CC(=C)C",
   "reaction_energy": -9,
   "barrier": 74,
   "error": 2
  },
  {
   "product": "CC1=C(C2CC2)CN=C1F",
   "reaction_energy": -44,
   "barrier": 83,
   "error": 2
  }
 ]
}

* * *

{
 "reactant": "CCO/C=N/OC",
 "reactions_kcal_mol": [
  {
   "product": "C=C.CONC=O",
   "reaction_energy": 15,
   "barrier": 49,
   "error": 1,
   "type": "loss of ethylene"
  },
  {
   "product": "CCN(C=O)OC",
   "reaction_energy": -11,
   "barrier": 58,
   "error": 1,
   "type": "[1,3] shift of a group"
  }
 ]
}

* * *

{
 "reactant": "CCBS.C[Si]1(C)CCC1",
 "reactions_kcal_mol": [
  {
   "product": "CC.C[Si]1(C)CCC1BS",
   "reaction_energy": -7,
   "barrier": 43,
   "error": 1
  },
  {
   "product": "C.CCBS[Si]1(C)CCC1",
   "reaction_energy": -16,
   "barrier": 58,
   "error": 1
  },
  {
   "product": "CCBSCC[Si](C)(C)C",
   "reaction_energy": -26,
   "barrier": 69,
   "error": 2
  }
 ]
}